[R]COC(=N)C[SiH3] ([1,3] hydrogen shift): calculated barriers against R (electronic energies, gas phase; closed-shell steps only; lowest routes found; ±0.6 kcal/mol)

R = dimethylamino: CN(C)COC(=N)C[SiH3] → CN(C)CO/C(N)=C/[SiH3]

| R | barrier relative to R = H (kcal/mol) | reaction energy (kcal/mol) |
|---|---|---|
| H | 0.0 | +7.2 |
| dimethylamino | 0.0 | +7.4 |
| hydroxy | +5.0 | +12.2 |
| cyanomethyl | +1.4 | +8.2 |
| dihydroxyboryl | +4.1 | +12.2 |
(R = H: 63.2 kcal/mol)